Lowest calculated barriers found (electronic energies, gas phase; products apart; closed-shell steps only; from a machine-learned potential)

Start: NCC1=CC1c1ccc(N)cc1

| product | barrier (kcal/mol) | reaction energy (kcal/mol) |
|---|---|---|
| NC[C@@]12[C@H]3[C@@H]4C=C([C@H]1C=C4N)[C@H]32 | 98.2 ± 0.8 | 77.5 ± 2.2 |

* * *

Start: C/N=C/CCNO

| product | barrier (kcal/mol) | reaction energy (kcal/mol) |
|---|---|---|
| C=CNC.C=NO | 37.5 ± 0.5 | 14.5 ± 0.5 |
| CNC1CCN1O | 48.9 ± 2.1 | 4.2 ± 0.5 |
| C/N=C/CC=N.O | 61.7 ± 0.5 | -26.3 ± 0.5 |

* * *

Start: NCC1=CC1O

| product | barrier (kcal/mol) | reaction energy (kcal/mol) |
|---|---|---|
| NC/C=C/C=O | 36.1 ± 0.4 | -39.8 ± 0.4 |
| C=C(C=O)CN | 36.9 ± 0.4 | -40.5 ± 0.4 |
| NC=C1C=C1.O | 65.1 ± 0.4 | 22.7 ± 0.4 |